Computed barriers for different R in [R]C=C=O with acetic acid (addition) (gas phase, electronic energies; relative to separate molecules; lowest routes found)

R = acetoxy: CC(=O)O.CC(=O)OC=C=O → C=C(O)OC(=O)COC(C)=O

| R | barrier (kcal/mol) | reaction energy (kcal/mol) |
|---|---|---|
| hydroxy | 37.1 ± 0.4 | -20.1 ± 0.3 |
| acetoxy | 39.7 ± 0.5 | -13.2 ± 0.4 |
| bromo | 40.1 ± 0.6 | -9.7 ± 0.6 |
| dimethylphosphino | 44.0 ± 0.7 | -2.5 ± 0.7 |
| amino | 45.4 ± 0.6 | -10.2 ± 0.6 |
| formyl | 45.5 ± 0.4 | 2.4 ± 0.4 |